Loss of hydrogen cyanide: 5 computed examples (electronic energies, gas phase; products apart; from a machine-learned potential, ±0.6 kcal/mol)

reaction energy, barrier in kcal/mol
C=NO/C(=C/C)C(C)=S | C#N.CCC(=O)C(C)=S | -41.8 | 19.8
C=NO/C(=C\Br)CC | C#N.CCC(=O)CBr | -39.3 | 24.9
C#CO/C(Br)=C(\O)OC=N | C#COC(Br)C(=O)O.C#N | -16.5 | 29.7
C=NC(C)(F)C1=CCC1 | C#N.CC(F)=C1CCC1 | 5.1 | 47.9
C/C(=N/C=O)C(Cl)C#N | C#N.C/C(=C\Cl)N=C=O | 4.2 | 53.8